Computed reactions, easiest found (gas phase, electronic energies; reactants and products apart)

From N=C(O)C1=CCPC1
1. NC(=O)C1=CCPC1; barrier 35 ± 1 kcal/mol, energy change -10 ± 1 kcal/mol  ([1,3] hydrogen shift)
2. C=CC1(C(=N)O)CP1; barrier 58 ± 2 kcal/mol, energy change +23 ± 1 kcal/mol  ([1,3] shift of a group)
3. C=C/C(=C\P)C(=N)O; barrier 79 ± 1 kcal/mol, energy change +25 ± 1 kcal/mol
4. C1=CCPC1.N=C=O; barrier 80 ± 1 kcal/mol, energy change +9 ± 1 kcal/mol  (loss of isocyanic acid)
5. N/C(O)=C1\CP2CC12; barrier 80 ± 1 kcal/mol, energy change +28 ± 1 kcal/mol

From N#CB(O)O.[CH2-][S+](C)C
1. CS1(C)#[N+]C(=[B-](O)O)C1; barrier 18 ± 1 kcal/mol, energy change +7 ± 1 kcal/mol  ([2+2] cycloaddition)

From C/C=C(/C=S)C(C)N
1. C=C/C(=C/[S-])C(C)[NH3+]; barrier 34 ± 1 kcal/mol, energy change +15 ± 1 kcal/mol  ([1,5] hydrogen shift)
2. C=C/C(=C\S)C(C)N; barrier 53 ± 1 kcal/mol, energy change +4 ± 1 kcal/mol  ([1,5] hydrogen shift)
3. CC[C@]1(C=S)C[C@H]1N; barrier 75 ± 2 kcal/mol, energy change +10 ± 1 kcal/mol
4. C.C=C/C(C=S)=C\N; barrier 78 ± 1 kcal/mol, energy change +12 ± 1 kcal/mol  (loss of methane)
5. C/C=C/C=S.CC=N; barrier 101 ± 1 kcal/mol, energy change +18 ± 1 kcal/mol